Computed reactions and their energies (electronic energies, gas phase; products apart; machine-learned potential)

**C=CC1=C=N[C@H](N)[C@H]1C**
- C=C[C@@]1(C#N)[C@H](C)[C@H]1N: energy change -218 ± 9 kJ/mol

---

**CC1=CCCC(CO)C1=S**
- CC1=CCC[C@H](C=O)[C@H]1S: energy change -2 ± 3 kJ/mol
- CC1=CCCC(CO)=C1S: energy change 33 ± 3 kJ/mol
- C[C@]12CCC[C@H](CO1)C2=S: energy change -8 ± 3 kJ/mol
- CC1=C(S)[C@H]2CC[C@@H]1OC2: energy change 17 ± 3 kJ/mol
- CC1=C2SC2(CO)CCC1: energy change 97 ± 3 kJ/mol
- C=O.CC1=CCCCC1=S: energy change 88 ± 3 kJ/mol

---

**C/C=C(/N)NC#CCC**
- C/C=C(/[NH-])[NH+]=C=CCC: energy change 167 ± 3 kJ/mol
- CCC#C/N=C(\N)CC: energy change -71 ± 3 kJ/mol
- CC=C=N.CCC=C=N: energy change 66 ± 3 kJ/mol
- C/C=C1\N[C]C(CC)N1: energy change -6 ± 3 kJ/mol